Calculated relative energies of isomers, eV (electronic energies, gas phase; best shapes found; ±0.02 eV)

CC(=O)OC1CC=C=CCC1  0.00
C#CCCC(C=C)OC(C)=O  0.31
C#CCC/C=C/COC(C)=O  0.36

CCC(C)C(=S)Br  0.00
CC[C@@]1(Br)S[C@H]1C  0.01
C=C(SC)C(C)Br  0.15
CSC(Br)=C(C)C  0.16
CS[C@]1(Br)C[C@@H]1C  0.54